Computed barriers and reaction energies (gas phase, electronic energies; products apart; closed-shell steps only; from a machine-learned potential, ±2 kJ/mol)

reactant: C[CH:1]([SH:2])[O:3]CCF
product: C[CH:1]=[S:2].FCC[OH:3]
bonds: broken C1–O3, S2–H4; formed O3–H4
barrier: 171 kJ/mol
reaction energy: 67 kJ/mol

reactant: FCCO[CH:2]([CH3:1])[SH:3]
product: FCCO[CH:2]=[CH2:1].[SH2:3]
bonds: broken C1–H4, C2–S3; formed S3–H4
barrier: 250 kJ/mol
reaction energy: 89 kJ/mol

reactant: CC(S)O[CH2:1][CH2:2][F:3]
product: CC(S)O[CH:1]=[CH2:2].[FH:3]
bonds: broken C1–H4, C2–F3; formed F3–H4
barrier: 279 kJ/mol
reaction energy: 45 kJ/mol

reactant: FCC[O:3][CH:2](S)[CH3:1]
product: FCC[OH:3].S[CH:2]=[CH2:1]
bonds: broken C1–H4, C2–O3; formed O3–H4
barrier: 296 kJ/mol
reaction energy: 78 kJ/mol

reactant: CC(S)[O:1][CH2:2][CH2:3]F
product: CC(S)[OH:1].F[CH:3]=[CH2:2]
bonds: broken O1–C2, C3–H4; formed O1–H4
barrier: 333 kJ/mol
reaction energy: 64 kJ/mol

reactant: C[B:1](C)[C:2](C)(C)[CH2:3][Br:4]
product: C[B:1](C)[Br:4].C[C:2](C)=[CH2:3]
bonds: broken B1–C2, C3–Br4; formed B1–Br4
barrier: 88 kJ/mol
reaction energy: -17 kJ/mol

reactant: C[B:1](C)[C:2](C)(CBr)[CH3:3]
product: C[BH:1]C.C[C:2](CBr)=[CH2:3]
bonds: broken B1–C2, C3–H4; formed B1–H4
barrier: 159 kJ/mol
reaction energy: 131 kJ/mol

reactant: C=CC[S:1][C:2](C)(ON=C)[OH:3]
product: C=CC[SH:1].C=NO[C:2](C)=[O:3]
bonds: broken S1–C2, O3–H4; formed S1–H4
barrier: 175 kJ/mol
reaction energy: 13 kJ/mol

reactant: C=CCS[C:1](C)([OH:2])[O:3]N=C
product: C=CCS[C:1](C)=[O:2].C=N[OH:3]
bonds: broken C1–O3, O2–H4; formed O3–H4
barrier: 197 kJ/mol
reaction energy: 6 kJ/mol

reactant: C=CCS[C:1](C)([OH:2])[O:3]N=[CH2:4]
product: C=CCS[C:1](C)=[O:2].N(=[O:3])[CH3:4]
bonds: broken C1–O3, O2–H5; formed C4–H5
barrier: 222 kJ/mol
reaction energy: 60 kJ/mol

reactant: C=NOC(C)(SC[CH:2]=[CH2:1])[OH:3]
product: C=NO[C@]1(C)SC[C@H:2]([CH3:1])[O:3]1
bonds: broken O3–H4; formed C1–H4, C2–O3
barrier: 226 kJ/mol
reaction energy: -62 kJ/mol

reactant: C=CCS[C:1](O)([CH3:2])[O:3]N=[CH2:4]
product: C=CCS[C:1](O)=[CH2:2].N(=[O:3])[CH3:4]
bonds: broken C1–O3, C2–H5; formed C4–H5
barrier: 276 kJ/mol
reaction energy: 146 kJ/mol